Partners for C#CC1CCC1: lowest computed barriers found (gas phase, electronic energies; relative to separate molecules; closed-shell steps only; from a machine-learned potential)

barrier and reaction energy in kcal/mol
phosphaethene → CPC=C=C1CCC1   14.7 ± 0.6   -31.4 ± 0.6
1,3-butadiene → C1=CCC(C2CCC2)=CC1   25.1 ± 0.4   -58.5 ± 0.4
isoprene → CC1=CCC(C2CCC2)=CC1   25.5 ± 0.5   -58.9 ± 0.4
vinyl alcohol → C=C(CC=O)C1CCC1   25.5 ± 0.4   -44.6 ± 0.4
methyl vinyl ether → COC(C)C=C=C1CCC1   38.5 ± 0.4   -23.7 ± 0.4
hydrogen peroxide → C=C(OO)C1CCC1   46.4 ± 0.3   -33.9 ± 0.3
methanol → C=C(OC)C1CCC1   47.0 ± 0.3   -35.0 ± 0.3
ethanol → C=C(OCC)C1CCC1   48.6 ± 0.4   -34.6 ± 0.4
water → C=C(O)C1CCC1   53.3 ± 0.3   -30.2 ± 0.3
methylamine → C=C(NC)C1CCC1   66.8 ± 0.6   -37.8 ± 0.6